[1,2] hydrogen shift, calculated barrier (electronic energies, gas phase; closed-shell steps only; ±2 kJ/mol)

(barrier; kJ/mol)
C=C(CC)C1=CC=NC1 → C=C(CC)C1=C[C]NC1: 332
CN[C@H]1C[C@H](C)C1=O → C/[NH+]=C1/C[C@H](C)[C@H]1[O-]: 180
S/C=C(\Cl)CCCl → S[C]C(Cl)CCCl: 266
OC1=CCNN=C1 → OC1=CCNN[C]1: 320
O=C=C=C1N=CCN1 → [O-]C#CC1=NCC=[NH+]1: 181
CC(C)OC#CS → CC(C)[O+]=C=C[S-]: 178